Computed reactant, transition state and product (gas phase, no zero-point energy; machine-learned potential, ±3 kJ/mol)

CN1C=C1C#CC(S)=C=O → C/N=C\C#CC1=C(S)C1=O ([5,5] sigmatropic shift)

Reactant (Å):
C 0.53 -2.72 -1.11
N -0.75 -2.21 -0.60
C -0.88 -2.31 0.87
C -0.58 -1.12 0.46
C -0.35 0.24 0.51
C -0.12 1.43 0.50
C 0.08 2.83 0.50
S -1.17 4.01 0.91
C 1.27 3.35 0.24
O 2.30 3.83 0.02
H 1.33 -2.63 -0.37
H 0.80 -2.15 -2.00
H 0.41 -3.76 -1.39
H -1.16 -3.03 1.61
H -1.75 4.09 -0.30

Transition state (Å), 37 kJ/mol above it:
C 0.53 -2.42 -1.02
N -0.81 -2.46 -0.45
C -0.94 -2.40 0.92
C -0.72 -1.11 1.04
C -0.44 0.17 0.80
C -0.15 1.35 0.60
C 0.11 2.70 0.36
S -1.04 4.03 0.55
C 1.34 3.08 -0.02
O 2.39 3.41 -0.34
H 1.31 -2.40 -0.25
H 0.64 -1.55 -1.66
H 0.65 -3.31 -1.64
H -1.29 -3.17 1.59
H -1.63 3.93 -0.64

Product (Å), at -159 kJ/mol:
C 0.09 -2.23 -2.07
N -0.87 -2.72 -1.10
C -1.09 -2.04 -0.05
C -0.48 -0.79 0.30
C 0.01 0.27 0.64
C 0.62 1.47 1.03
C 0.40 2.75 1.44
S -0.75 3.95 1.82
C 1.75 2.30 1.29
O 2.94 2.48 1.35
H 0.63 -1.33 -1.75
H -0.44 -2.02 -3.00
H 0.80 -3.02 -2.28
H -1.82 -2.42 0.66
H -1.83 3.20 1.56

Bond lengths, start to saddle to product (Å; atoms in order): N2–C4 1.53, 2.01, 2.42; C6–C9 2.39, 2.37, 1.43